[3,3] sigmatropic shift: 6 computed examples (gas phase, electronic energies; closed-shell steps only; machine-learned potential, ±3 kJ/mol)

reaction energy, barrier in kJ/mol
CCC(=S)CO/C(O)=C/O | C=C(CC)SC(O)C(=O)O | -138 | 62
B/C=C/ON(C=O)C(C)=N | BC(C=O)O/C=N/C(C)=N | -97 | 172
C=C(CO)CC(=O)C#N | C=C(CO)CN=C=C=O | 198 | 221
C=C[C@H](CC#N)C[C@@H](C=C)OC(F)(F)F | C=C=NC/C=C/CC(C=C)OC(F)(F)F | 131 | 227
C=CCCC(C=C)CC#N | C=C=NC/C=C\CCC=C | 134 | 227
C=C(N=C=O)C(O)=C=O | C=C=NC(=O)OC#CO | 240 | 301